Calculated reaction energies (electronic energies, gas phase; products apart; closed-shell steps only; machine-learned potential, ±0.8 kcal/mol)

From CS(=O)(=O)CC(=O)Cc1ccncc1

| product | reaction energy (kcal/mol) |
|---|---|
| CS(=O)(=O)/C=C(\O)Cc1ccncc1 | 3.2 |
| CS(=O)(=O)C/C(O)=C\c1ccncc1 | 7.2 |
| C=S(=O)(O)CC(=O)Cc1ccncc1 | 45.8 |
| C=S(C)(=O)O.O=C=Cc1ccncc1 | 70.7 |
| C=C1C=CN=CC1.CS(=O)(=O)C=C=O | 59.3 |
| CS(=O)(=O)CC(=O)/C=C1/C=CN=CC1 | 25.1 |

From O=C(O)CC(=O)CCF

| product | reaction energy (kcal/mol) |
|---|---|
| C=C(O)CCF.O=C=O | 3.6 |
| C=CC(=O)CC(=O)O.F | 11.7 |
| O=C(O)/C=C(/O)CCF | 4.7 |
| O=C(O)C/C(O)=C\CF | 9.3 |
| O.O=C=CC(=O)CCF | 29.9 |

From COP(=O)(OC)OCC(=O)CS

| product | reaction energy (kcal/mol) |
|---|---|
| COP(=O)(OC)OCC1(O)CS1 | 6.9 |
| COP1(O)(OC)OC=C(CS)O1 | 18.9 |
| COP1(O)(OC)OCC(=O)C1S | 30.6 |
| COP12(OC)OCC(S)(CO1)O2 | 25.2 |
| COP(=O)(OC)OC/C(O)=C\S | 8.7 |
| COP(=O)(OC)OC.O=C1CS1 | 26.3 |

From O=C(CCl)C[N+](=O)[O-]

| product | reaction energy (kcal/mol) |
|---|---|
| C=[N+]([O-])OC(=O)CCl | 10.5 |
| O=[N+]1CC([O-])(Cl)CO1 | 47.2 |
| O=C(/C=[N+](/[O-])O)CCl | 3.3 |
| O=C(/C=[N+](\[O-])O)CCl | 8.5 |
| O=[N+]([O-])/C=C(/O)CCl | 5.7 |
| O=NOCC(=O)CCl | 0.2 |